Easiest reactions found, calculated (electronic energies, gas phase; reactants and products apart; closed-shell steps only; machine-learned potential)

CC(C)(SN)C1C[SiH2]1
→ CC(C)=CC[SiH2][NH2+][S-]: barrier 21.3 ± 0.6 kcal/mol, ΔE -16.4 ± 0.6 kcal/mol

---

B[C@@H]1[C@H](C[SiH3])O[C@@H]1O
→ B[C@@H](C=O)[C@@H](O)C[SiH3]: barrier 40.9 ± 0.6 kcal/mol, ΔE -13.0 ± 0.6 kcal/mol

---

C=CC1(CC)/C(=C/C)CN1C
→ C=NCC(=C\C)/C(=C\C)CC: barrier 37.7 ± 0.8 kcal/mol, ΔE -10.8 ± 0.8 kcal/mol
→ C=NCC(=C\C)/C(=C/C)CC: barrier 43.4 ± 0.8 kcal/mol, ΔE -11.5 ± 0.8 kcal/mol

---

C=CC=C(O)O.CP1CCCO1
→ C/C=C\C(O)(O)CP1CCCO1: barrier 54.2 ± 2.2 kcal/mol, ΔE -18.5 ± 0.8 kcal/mol

---

OCCC(=S)Cl.S=C[C@@]12C[C@@H]1O2
→ OC/C=C(\Cl)S[C@H](S)[C@@]12C[C@@H]1O2: barrier 18.4 ± 0.8 kcal/mol, ΔE -10.4 ± 0.8 kcal/mol

---

C[C@@H]1[C@H]2OC[C@@]12CBO
→ C=C(CBO)C(C)C=O: barrier 41.3 ± 2.1 kcal/mol, ΔE -33.9 ± 0.6 kcal/mol
→ C[C@H]1C[C@@]1(C=O)CBO: barrier 68.0 ± 2.1 kcal/mol, ΔE -32.2 ± 0.6 kcal/mol
→ CC1=CC1(CO)CBO: barrier 68.3 ± 2.1 kcal/mol, ΔE +7.7 ± 0.6 kcal/mol

---

CC1CC=CC=C1OCl
→ C[C@@H]1C=CC=C[C@H]1OCl: barrier 46.0 ± 0.6 kcal/mol, ΔE +2.0 ± 0.6 kcal/mol
→ C[C@@H]1C=CC=C[C@@H]1OCl: barrier 46.0 ± 0.6 kcal/mol, ΔE +3.5 ± 0.6 kcal/mol
→ CC1=C(OCl)C=CCC1: barrier 46.2 ± 0.7 kcal/mol, ΔE +0.6 ± 0.6 kcal/mol
→ CC1C=CC(OCl)=CC1: barrier 66.3 ± 0.6 kcal/mol, ΔE +2.2 ± 0.6 kcal/mol

---

CO/C(=C/C=[O+]/C)OC(C)(C)C
→ CCC(C)(C)O/C(O)=C\C=[O+]\C: barrier 79.1 ± 0.6 kcal/mol, ΔE -6.7 ± 0.5 kcal/mol

---

O[C@@]12CCO[C@H]1NCCO2
→ O=C1CCOC1NCCO: barrier 54.2 ± 0.7 kcal/mol, ΔE +4.7 ± 0.7 kcal/mol
→ CCOC1NCCOC1=O: barrier 84.8 ± 0.7 kcal/mol, ΔE -1.9 ± 0.7 kcal/mol
→ CCC1(O)OCCNC1=O: barrier 86.2 ± 2.1 kcal/mol, ΔE -23.0 ± 0.7 kcal/mol
→ OCCNC1=C(O)CCO1: barrier 88.8 ± 0.7 kcal/mol, ΔE +12.1 ± 0.7 kcal/mol
→ C=C[C@@]1(O)OCCN[C@@H]1O: barrier 101.1 ± 0.7 kcal/mol, ΔE +4.7 ± 0.7 kcal/mol

---

CCC(N)(S)S.O=CC1CO1
→ CCC(S)(S)N[C@@H](O)[C@@H]1CO1: barrier 30.0 ± 0.8 kcal/mol, ΔE -12.7 ± 0.8 kcal/mol
→ CC[C@@](N)(S)S[C@@H](O)[C@@H]1CO1: barrier 34.7 ± 0.8 kcal/mol, ΔE -15.4 ± 0.8 kcal/mol
→ CC[C@@](N)(S)S[C@@H]1O[C@H]1CO: barrier 58.7 ± 0.8 kcal/mol, ΔE -13.9 ± 0.8 kcal/mol

---

CC(C)N=C=N.Cc1ccc[nH]1
→ CC(C)N1C(=N)[C@@H]2C=C[C@@]1(C)N2: barrier 28.8 ± 0.8 kcal/mol, ΔE +3.9 ± 0.8 kcal/mol
→ CC(C)=NC(=N)[C@@H]1C=CN[C@H]1C: barrier 40.7 ± 0.8 kcal/mol, ΔE -2.0 ± 0.8 kcal/mol

---

CCC(CC)(CCl)C(N)O
→ CCC(C=O)(CC)CCl.N: barrier 40.5 ± 0.7 kcal/mol, ΔE +8.8 ± 0.7 kcal/mol
→ CCC(C=N)(CC)CCl.O: barrier 53.6 ± 0.7 kcal/mol, ΔE +12.0 ± 0.7 kcal/mol
→ C/C=C(\CC)C(N)O.CCl: barrier 111.2 ± 0.7 kcal/mol, ΔE +21.4 ± 0.7 kcal/mol